Computed reactions, easiest found (electronic energies, gas phase; products apart; closed-shell steps only; machine-learned potential)

reactant: NCPF
product: C=PF.N
barrier: 200 ± 1 kJ/mol
reaction energy: 34 ± 1 kJ/mol

reactant: NCPF
product: NC(F)P
barrier: 226 ± 1 kJ/mol
reaction energy: 76 ± 1 kJ/mol

reactant: NCPF
product: F.NC=P
barrier: 282 ± 1 kJ/mol
reaction energy: 108 ± 1 kJ/mol

reactant: NCPF
product: C=N.FP
barrier: 306 ± 8 kJ/mol
reaction energy: 113 ± 1 kJ/mol

reactant: NCPF
product: N/C=P/F.[H][H]
barrier: 323 ± 1 kJ/mol
reaction energy: 118 ± 1 kJ/mol

---

reactant: CC#CPCN
product: C=N.CC=C=P
barrier: 185 ± 2 kJ/mol
reaction energy: 103 ± 2 kJ/mol

reactant: CC#CPCN
product: CC(=C=P)CN
barrier: 222 ± 2 kJ/mol
reaction energy: 2 ± 2 kJ/mol

reactant: CC#CPCN
product: CC1=P(CN)=C1
barrier: 239 ± 9 kJ/mol
reaction energy: 22 ± 2 kJ/mol

reactant: CC#CPCN
product: CC1=CP1CN
barrier: 245 ± 9 kJ/mol
reaction energy: 23 ± 2 kJ/mol

reactant: CC#CPCN
product: CC=C=PCN
barrier: 273 ± 2 kJ/mol
reaction energy: 5 ± 2 kJ/mol

---

reactant: C=N/N=C1/C(=N)SNOC1O
product: C=NN/C(=C\O)C(=N)SN=O
barrier: 170 ± 4 kJ/mol
reaction energy: 30 ± 3 kJ/mol

reactant: C=N/N=C1/C(=N)SNOC1O
product: C=N/N=C(\C=O)C(=N)SNO
barrier: 207 ± 3 kJ/mol
reaction energy: 29 ± 3 kJ/mol

reactant: C=N/N=C1/C(=N)SNOC1O
product: C=N/N=C(/C#N)C(O)ONS
barrier: 218 ± 9 kJ/mol
reaction energy: 24 ± 3 kJ/mol

reactant: C=N/N=C1/C(=N)SNOC1O
product: N=C1SNOCN/N=C/1C=O
barrier: 237 ± 3 kJ/mol
reaction energy: 67 ± 3 kJ/mol

reactant: C=N/N=C1/C(=N)SNOC1O
product: CN/N=c1\c(=O)o[nH]sc1=N
barrier: 283 ± 3 kJ/mol
reaction energy: -91 ± 3 kJ/mol

---

reactant: CC1(C)C=C(Cl)C1(F)C(O)=S
product: CC(C)=C/C(Cl)=C(/F)C(O)=S
barrier: 111 ± 3 kJ/mol
reaction energy: -18 ± 3 kJ/mol

reactant: CC1(C)C=C(Cl)C1(F)C(O)=S
product: CC1(C)C=C(Cl)C1(F)C(=O)S
barrier: 121 ± 3 kJ/mol
reaction energy: -16 ± 3 kJ/mol

reactant: CC1(C)C=C(Cl)C1(F)C(O)=S
product: CC1(C)CC(Cl)=C1F.O=C=S
barrier: 186 ± 3 kJ/mol
reaction energy: -46 ± 3 kJ/mol

---

reactant: CC(O)C=C=CC=O
product: CC(O)C#C/C=C\O
barrier: 184 ± 2 kJ/mol
reaction energy: 20 ± 1 kJ/mol

reactant: CC(O)C=C=CC=O
product: C#CCC=O.CC=O
barrier: 192 ± 1 kJ/mol
reaction energy: 81 ± 1 kJ/mol

reactant: CC(O)C=C=CC=O
product: C/C(O)=C\C1=CC1O
barrier: 247 ± 1 kJ/mol
reaction energy: 70 ± 1 kJ/mol

reactant: CC(O)C=C=CC=O
product: C#CCC=O.C=CO
barrier: 261 ± 1 kJ/mol
reaction energy: 120 ± 1 kJ/mol

reactant: CC(O)C=C=CC=O
product: CC1C=C(CC=O)O1
barrier: 301 ± 1 kJ/mol
reaction energy: 4 ± 1 kJ/mol

reactant: CC(O)C=C=CC=O
product: C=CC=C=CC=O.O
barrier: 303 ± 2 kJ/mol
reaction energy: 46 ± 1 kJ/mol

reactant: CC(O)C=C=CC=O
product: C.O=CC=C=CC=O
barrier: 382 ± 1 kJ/mol
reaction energy: 41 ± 1 kJ/mol

---

reactant: CN/C=C/C(C)(C)F
product: C/N=C/CC(C)(C)F
barrier: 260 ± 2 kJ/mol
reaction energy: -17 ± 2 kJ/mol

reactant: CN/C=C/C(C)(C)F
product: C=[NH+][CH-]CC(C)(C)F
barrier: 333 ± 2 kJ/mol
reaction energy: 120 ± 2 kJ/mol